Computed reactant, transition state and product (electronic energies, gas phase; ±0.7 kcal/mol)

CC=C=C/C(C)=C(\N)CF → C/C=C\C=C(\C)C(=N)CF ([1,5] hydrogen shift)

22
reactant, positions in Å
C -1.992 -0.604 3.057
C -1.655 0.570 2.179
C -0.533 0.695 1.514
C 0.631 0.823 0.906
C 1.044 0.391 -0.431
C 2.489 0.676 -0.778
C 0.209 -0.216 -1.306
N -1.099 -0.585 -1.035
C 0.660 -0.675 -2.658
F -0.324 -0.377 -3.604
H -2.869 -1.128 2.675
H -2.224 -0.271 4.069
H -1.162 -1.305 3.099
H -2.404 1.352 2.088
H 1.400 1.334 1.478
H 3.072 0.793 0.134
H 2.598 1.600 -1.350
H 2.954 -0.127 -1.344
H -1.525 -0.138 -0.241
H -1.689 -0.597 -1.851
H 0.790 -1.758 -2.677
H 1.572 -0.184 -2.974

22
transition state, 22.4 kcal/mol above the reactant
C -1.494 -0.300 3.332
C -1.794 0.493 2.094
C -0.971 0.634 1.052
C 0.386 0.409 0.821
C 0.905 -0.060 -0.385
C 2.393 -0.144 -0.600
C 0.028 -0.171 -1.480
N -1.284 -0.112 -1.313
C 0.605 -0.192 -2.870
F -0.404 -0.214 -3.814
H -2.130 -1.185 3.394
H -1.690 0.295 4.225
H -0.456 -0.626 3.344
H -2.786 0.932 2.040
H 1.108 0.795 1.540
H 2.913 -0.093 0.353
H 2.769 0.672 -1.224
H 2.684 -1.081 -1.079
H -1.486 0.484 -0.244
H -1.785 0.118 -2.166
H 1.221 -1.079 -3.013
H 1.214 0.694 -3.057

22
product, -14.1 kcal/mol relative to the reactant
C -0.939 0.454 3.568
C -1.686 0.623 2.284
C -1.238 0.400 1.035
C 0.104 -0.046 0.716
C 0.618 -0.331 -0.501
C 2.061 -0.747 -0.623
C -0.150 -0.234 -1.763
N -1.402 -0.466 -1.830
C 0.664 0.155 -2.980
F -0.153 0.286 -4.085
H -1.376 -0.352 4.160
H -1.011 1.361 4.168
H 0.114 0.230 3.423
H -2.714 0.950 2.385
H 0.790 -0.149 1.548
H 2.518 -0.816 0.362
H 2.647 -0.037 -1.210
H 2.154 -1.721 -1.109
H -1.919 0.537 0.210
H -1.718 -0.328 -2.789
H 1.411 -0.606 -3.206
H 1.168 1.108 -2.815

Changing bonds at start, saddle and product (Å; atoms numbered as listed): N8-H19 1.01, 1.24, 2.33; C3-H19 2.18, 1.40, 1.08


Br/C=C\C1C[SiH2]1 → BrC[C@H]1[C@@H]2C[Si@H]12

13
reactant, positions in Å
Br 0.653 2.022 1.568
C -1.041 1.221 1.316
C -1.303 0.208 0.493
C -0.450 -0.545 -0.446
C 0.657 0.128 -1.312
Si 1.286 -1.172 -0.174
H -1.794 1.667 1.945
H -2.336 -0.124 0.534
H -1.033 -1.247 -1.031
H 0.871 1.159 -1.071
H 0.577 -0.061 -2.375
H 2.038 -0.806 1.027
H 1.587 -2.502 -0.716

13
transition state, 45.7 kcal/mol above the reactant
Br 0.561 2.374 1.140
C -0.464 0.771 1.400
C -1.247 0.167 0.397
C -0.713 -0.275 -0.818
C 0.662 0.103 -1.257
Si 0.973 -1.292 0.002
H -0.888 0.816 2.393
H -2.180 -0.282 0.716
H -1.350 -0.848 -1.479
H 0.977 1.111 -1.028
H 0.891 -0.189 -2.276
H 0.592 -0.307 1.333
H 1.894 -2.203 -0.765

13
product, -7.8 kcal/mol relative to the reactant
Br -1.008 2.643 1.242
C -0.249 0.834 1.395
C -0.805 -0.066 0.337
C -0.302 -0.053 -1.004
C 1.113 -0.167 -1.159
Si 0.495 -1.615 0.115
H -0.513 0.497 2.391
H -1.865 -0.262 0.438
H -0.946 -0.393 -1.800
H 1.762 0.477 -0.580
H 1.493 -0.418 -2.140
H 0.824 0.973 1.329
H -0.286 -2.506 -0.804

Bond lengths, start to saddle to product (Å; atoms in order): Si6-H12 1.46, 1.70, 2.88; C2-H12 3.70, 1.51, 1.08; C3-Si6 3.01, 2.69, 2.03


C=C(CC(=S)SC)OCBr → CSC(=S)CC1(Br)CCO1

19
reactant, positions in Å
C 0.335 -1.437 0.578
C -0.332 -0.657 -0.269
C -1.409 0.329 0.087
C -1.527 0.594 1.564
S -2.689 -0.092 2.481
S -0.382 1.639 2.332
C 0.735 2.190 1.025
O -0.163 -0.622 -1.634
C 0.718 -1.514 -2.204
Br 2.593 -0.967 -1.992
H 1.118 -2.110 0.267
H 0.093 -1.389 1.627
H -1.202 1.253 -0.457
H -2.367 -0.054 -0.265
H 0.232 2.847 0.320
H 1.186 1.343 0.514
H 1.512 2.750 1.539
H 0.648 -2.509 -1.774
H 0.541 -1.511 -3.271

19
transition state, 65.4 kcal/mol above the reactant
C -0.500 -2.124 0.186
C -0.601 -0.905 -0.451
C -0.842 0.494 -0.010
C -0.849 0.676 1.491
S -1.740 -0.297 2.465
S 0.000 1.986 2.199
C 0.883 2.827 0.870
O -0.626 -1.114 -1.789
C 0.250 -2.117 -1.922
Br 2.296 -0.321 -0.294
H -0.988 -2.960 -0.300
H -0.162 -2.236 1.203
H -0.119 1.128 -0.513
H -1.843 0.753 -0.373
H 0.193 3.288 0.167
H 1.569 2.139 0.378
H 1.447 3.609 1.374
H 1.227 -1.966 -1.457
H 0.042 -2.776 -2.758

19
product, 0.6 kcal/mol relative to the reactant
C -0.136 -2.177 -0.145
C 0.190 -0.708 -0.422
C -0.739 0.420 -0.026
C -0.802 0.656 1.464
S -1.511 -0.425 2.466
S -0.138 2.084 2.169
C 0.542 3.069 0.820
O 0.191 -0.911 -1.809
C 0.197 -2.356 -1.630
Br 2.038 -0.279 0.201
H -1.190 -2.307 0.083
H 0.476 -2.690 0.587
H -0.440 1.304 -0.586
H -1.736 0.126 -0.358
H -0.235 3.399 0.136
H 1.325 2.528 0.296
H 0.972 3.941 1.309
H 1.188 -2.761 -1.829
H -0.551 -2.829 -2.259

Changing bonds at start, saddle and product (Å; atoms numbered as listed): C9-Br10 1.96, 3.17, 3.32; C1-C9 2.81, 2.24, 1.53; C2-Br10 3.41, 2.96, 2.00